Calculated relative energies of isomers, kcal/mol (gas phase, electronic energies; best shapes found; ±0.6 kcal/mol)

| isomer | energy |
|---|---|
| CCC(N)=O | 0 |
| CC(N)C=O | 23 |
| CC(O)C=N | 25 |
| C=CC(N)O | 31 |
| C[C@@H]1O[C@H]1N | 38 |

| isomer | energy |
|---|---|
| CC/N=C(\C)C(O)CC | 0 |
| CCN/C(C)=C(\O)CC | 4 |
| CC/[NH+]=C(/C)C([O-])CC | 41 |

| isomer | energy |
|---|---|
| CNC(C)(CN)C(=O)S | 0 |
| CNC(C)(CN)C(O)=S | 4 |
| CN1[C@@](O)(S)[C@]1(C)CN | 28 |

| isomer | energy |
|---|---|
| O=C=C=C1OCCC(Br)CO1 | 0 |
| O=C=C=C(Br)O/C=C/CCO | 17 |
| O=C=C=C(Br)OCC1CCO1 | 24 |